O=C(Cl)CF with 16 partners: lowest computed barriers found (gas phase, no zero-point energy; reactants and products apart; machine-learned potential)

phosphaethene: O=C(CF)CPCl, barrier 107 ± 2 kJ/mol, ΔE -167 ± 2 kJ/mol
ammonia: Cl.NC(=O)CF, barrier 37 ± 2 kJ/mol, ΔE -57 ± 2 kJ/mol
boron trifluoride: FCC(F)(Cl)OB(F)F, barrier 111 ± 3 kJ/mol, ΔE +22 ± 3 kJ/mol
isoprene: CC1=CCOC(Cl)(CF)C1, barrier 102 ± 3 kJ/mol, ΔE -96 ± 3 kJ/mol
hydrogen bromide: Cl.O=C(Br)CF, barrier 124 ± 2 kJ/mol, ΔE -5 ± 2 kJ/mol
aniline: OC(Cl)(CF)Nc1ccccc1, barrier 142 ± 4 kJ/mol, ΔE -34 ± 4 kJ/mol
hydrogen cyanide: O=C(CF)/N=C\Cl, barrier 153 ± 2 kJ/mol, ΔE -28 ± 2 kJ/mol
hydrogen fluoride: Cl.O=C(F)CF, barrier 126 ± 2 kJ/mol, ΔE -10 ± 2 kJ/mol
dimethylborane: CB(C)OC(Cl)CF, barrier 43 ± 2 kJ/mol, ΔE -211 ± 2 kJ/mol
1,3-butadiene: FCC1(Cl)CC=CCO1, barrier 109 ± 3 kJ/mol, ΔE -93 ± 3 kJ/mol
phosphine: O=C(CF)[PH3]Cl, barrier 78 ± 2 kJ/mol, ΔE +42 ± 2 kJ/mol
methyl vinyl ether: COC(C)O/C(Cl)=C\F, barrier 148 ± 3 kJ/mol, ΔE 0 ± 3 kJ/mol
furan: FC[C@@]1(Cl)O[C@@H]2C=C[C@H]1O2, barrier 105 ± 3 kJ/mol, ΔE +34 ± 3 kJ/mol
imidazole: [O-]C(Cl)(CF)n1cc[nH+]c1, barrier 19 ± 3 kJ/mol, ΔE +12 ± 3 kJ/mol
hydrogen sulfide: Cl.O=C(S)CF, barrier 121 ± 2 kJ/mol, ΔE -17 ± 2 kJ/mol
formonitrile oxide: FCC1(Cl)OC=NO1, barrier 76 ± 2 kJ/mol, ΔE -130 ± 2 kJ/mol